Computed reactions, easiest found (gas phase, no zero-point energy; relative to separate molecules; products apart, ions in contact; closed-shell steps only; from a machine-learned potential)

From C[C@]1(N)CC[C@H](O)O1
* CC(N)(O)CCC=O, Ea = 43.4 ± 0.6 kcal/mol, ΔE +7.4 ± 0.6 kcal/mol
* CC(=N)CCC(O)O, Ea = 46.8 ± 0.6 kcal/mol, ΔE +5.5 ± 0.6 kcal/mol
* C/C(N)=C\CC(O)O, Ea = 59.7 ± 0.6 kcal/mol, ΔE +11.7 ± 0.6 kcal/mol
* CC(N)(O)C/C=C\O, Ea = 87.0 ± 0.6 kcal/mol, ΔE +12.8 ± 0.6 kcal/mol
* CCC(C)(N)OC=O, Ea = 88.5 ± 0.6 kcal/mol, ΔE -3.6 ± 0.6 kcal/mol

---

From S=C1CCNN1
* SC1=NNCC1, Ea = 39.0 ± 0.4 kcal/mol, ΔE +3.4 ± 0.4 kcal/mol
* C1CC2SN2N1, Ea = 57.4 ± 0.4 kcal/mol, ΔE +22.3 ± 0.4 kcal/mol
* SC1=CCNN1, Ea = 64.4 ± 0.4 kcal/mol, ΔE +16.6 ± 0.4 kcal/mol
* SC12CCN1N2, Ea = 79.0 ± 0.4 kcal/mol, ΔE +41.8 ± 0.4 kcal/mol

---

From C=C1NCO[C@H](C)[C@H]1Br
* CC1=NCO[C@H](C)[C@H]1Br, Ea = 64.1 ± 0.6 kcal/mol, ΔE -9.1 ± 0.6 kcal/mol
* C=NC(=C)[C@H](Br)[C@@H](C)O, Ea = 65.9 ± 0.6 kcal/mol, ΔE +10.5 ± 0.7 kcal/mol
* C=C=NCOC(C)CBr, Ea = 107.0 ± 0.6 kcal/mol, ΔE +24.4 ± 0.6 kcal/mol

---

From C/C=C(Cl)/C(F)=C\Cl
* C[C@H]1C(Cl)=C(F)[C@H]1Cl, Ea = 42.0 ± 0.6 kcal/mol, ΔE +2.8 ± 0.6 kcal/mol
* C=C/C(Cl)=C(/F)CCl, Ea = 74.7 ± 0.6 kcal/mol, ΔE -1.4 ± 0.6 kcal/mol
* C/C=C(\Cl)C#CCl.F, Ea = 79.3 ± 0.6 kcal/mol, ΔE +28.3 ± 0.6 kcal/mol
* C=CC(Cl)=C=CCl.F, Ea = 87.3 ± 0.6 kcal/mol, ΔE +24.6 ± 0.6 kcal/mol
* C=C/C(Cl)=C(\F)CCl, Ea = 89.2 ± 0.6 kcal/mol, ΔE -2.5 ± 0.6 kcal/mol

---

From CC(=O)N1C(=S)[C@H]2C[C@H]21
* CC(=O)[N+]1=CCC=C1[S-], Ea = 33.2 ± 2.1 kcal/mol, ΔE +1.4 ± 0.6 kcal/mol
* CC(=O)/N=C\CC=C=S, Ea = 43.9 ± 0.6 kcal/mol, ΔE +1.1 ± 0.6 kcal/mol
* C/C(O)=N/C(=S)C1C=C1, Ea = 67.5 ± 0.7 kcal/mol, ΔE +21.6 ± 0.6 kcal/mol

---

From C[C@H]1C[C@@H]1P
* CCCC=P, Ea = 67.4 ± 2.0 kcal/mol, ΔE -5.5 ± 0.3 kcal/mol
* CC(C)C=P, Ea = 70.5 ± 2.0 kcal/mol, ΔE -6.7 ± 0.3 kcal/mol

---

From C=C(C)C(C)OC1C=C1
* CC1=C(C)O[C@H]2C[C@H]2C1, Ea = 32.7 ± 0.4 kcal/mol, ΔE -45.2 ± 0.4 kcal/mol
* C=C1C[C@H]2C[C@H]2O[C@H]1C, Ea = 33.5 ± 0.4 kcal/mol, ΔE -38.6 ± 0.4 kcal/mol
* C/C=C(/C)C/C=C\C=O, Ea = 49.2 ± 0.4 kcal/mol, ΔE -47.9 ± 0.4 kcal/mol
* CC=C(C)C.O=C1C=C1, Ea = 56.4 ± 0.4 kcal/mol, ΔE +0.1 ± 0.4 kcal/mol

---

From CCC(=C=C=S)N1CC1N
* CCC1=NC(N)CC1=C=S, Ea = 40.8 ± 2.1 kcal/mol, ΔE -43.7 ± 0.7 kcal/mol
* CCC(=C=C=S)NCC=N, Ea = 60.4 ± 0.7 kcal/mol, ΔE -22.4 ± 0.7 kcal/mol

---

From C#CC(=S)N=C.CB1SC1C=O
* C=NC1=C=CO[C@H]([C@H]2SB2C)S1, Ea = 25.1 ± 0.9 kcal/mol, ΔE -3.8 ± 0.8 kcal/mol
* C#CC1=NC[C@H]([C@@H]2SB2C)OS1, Ea = 28.1 ± 0.8 kcal/mol, ΔE -15.6 ± 0.8 kcal/mol
* C=C=C([S-])N=C.CB1[S+]=C1C=O, Ea = 40.2 ± 2.2 kcal/mol, ΔE +32.4 ± 2.2 kcal/mol

---

From CCC(N)(CCl)ON
* CCC(=N)CCl.NO, Ea = 52.3 ± 0.6 kcal/mol, ΔE +18.7 ± 0.6 kcal/mol
* CC/C(N)=C/Cl.NO, Ea = 57.8 ± 0.6 kcal/mol, ΔE +18.5 ± 0.6 kcal/mol
* CCC([NH3+])([CH-]Cl)ON, Ea = 70.5 ± 0.6 kcal/mol, ΔE +61.4 ± 0.6 kcal/mol
* C/C=C(/CCl)ON.N, Ea = 81.5 ± 0.6 kcal/mol, ΔE +22.0 ± 0.6 kcal/mol
* CC.N=C(CCl)ON, Ea = 106.2 ± 0.6 kcal/mol, ΔE +15.1 ± 0.6 kcal/mol

---

From CO[C@]1(C)CC(=O)[C@H](C)C1
* C=C1CC(=O)C(C)C1.CO, Ea = 70.0 ± 0.4 kcal/mol, ΔE +19.0 ± 0.4 kcal/mol
* COC1(C)CC(C)=C(O)C1, Ea = 77.9 ± 0.4 kcal/mol, ΔE +9.8 ± 0.4 kcal/mol
* C.COC1(C)C=CC(=O)C1, Ea = 88.0 ± 2.0 kcal/mol, ΔE +17.6 ± 0.4 kcal/mol
* CCCC(C)(C=C=O)OC, Ea = 88.1 ± 0.4 kcal/mol, ΔE +22.7 ± 0.4 kcal/mol
* CC1=CC(=O)C(C)C1.CO, Ea = 93.8 ± 0.4 kcal/mol, ΔE +10.0 ± 0.4 kcal/mol

---

From S=C(Br)C1CCC1
* S=C1CCCC1Br, Ea = 52.4 ± 2.1 kcal/mol, ΔE -20.1 ± 0.5 kcal/mol
* Br[C@]12CCC[C@H]1S2, Ea = 53.7 ± 2.1 kcal/mol, ΔE -19.5 ± 0.5 kcal/mol
* SC(Br)=C1CCC1, Ea = 62.1 ± 0.5 kcal/mol, ΔE +5.7 ± 0.5 kcal/mol